Computed reactions, easiest found (gas phase, electronic energies; relative to separate molecules; products apart, ions in contact; closed-shell steps only; from a machine-learned potential)

reaction, barrier, reaction energy (kcal/mol)
C=C1NOCO1.C=COCCP >> CC(CC1=NOCO1)OCCP  24.2 ± 0.9  -42.2 ± 0.8
C=C1NOCO1.C=COCCP >> C=C1NO[C@@H]([C@@H](C)OCCP)O1  85.6 ± 2.2  -26.3 ± 0.8
C=C(Cl)OCN(C)C >> C=C=O.C=[N+](C)C.[Cl-]  22.4 ± 0.6  17.0 ± 0.6
C=C(Cl)OCN(C)C >> C=C1CN(C)CO1.Cl  83.6 ± 0.6  -2.3 ± 0.6
C=C(Cl)OCN(C)C >> C#CCl.CN(C)CO  83.8 ± 0.6  39.9 ± 0.6
CC1=C([SiH3])OC(Cl)S1 >> CC(=S)[C@@]1([SiH3])O[C@@H]1Cl  70.6 ± 0.7  23.5 ± 0.6
CC1=C([SiH3])OC(Cl)S1 >> CC1=[S+][C-](Cl)OC1[SiH3]  72.0 ± 0.6  52.1 ± 2.1
CC1=C([SiH3])OC(Cl)S1 >> CC(=S)C(=[SiH2])OCCl  83.3 ± 0.6  35.3 ± 0.6
C=C=C(C)C1NCN1C >> C=C/C(C)=C/NCN=C  44.2 ± 0.7  -27.2 ± 0.6
C=C=C(C)C1NCN1C >> C=C=C(C)C=N.C=NC  47.4 ± 2.1  2.2 ± 0.6
C=C=C(C)C1NCN1C >> C=C=C(C)/C=N\C.C=N  53.7 ± 2.1  9.3 ± 0.6
C=C=C(C)C1NCN1C >> C=C=C(C)/C=N/C.C=N  55.7 ± 2.1  4.0 ± 0.6
C=C=C(C)C1NCN1C >> C=C[C@@]1(C)[C@@H]2N(C)CN21  76.5 ± 0.6  3.8 ± 0.6
O=c1son(Cl)c1=S >> O=[S+]C(=O)/C([S-])=N/Cl  15.2 ± 2.1  1.4 ± 2.1
O=c1son(Cl)c1=S >> O=C1SON2SC12Cl  22.0 ± 2.1  -10.4 ± 0.6
O=c1son(Cl)c1=S >> O=c1sonc1SCl  25.3 ± 2.1  -35.8 ± 0.6
C=C(C)SC(C)NO >> C/C=N\O.CC(C)=S  31.9 ± 0.6  4.8 ± 0.6
C=C(C)SC(C)NO >> C=CNO.CC(C)=S  50.2 ± 0.6  19.3 ± 0.6
C=C(C)SC(C)NO >> C=C(C)SC(C)[NH2+][O-]  51.6 ± 0.6  17.3 ± 0.6
C=C(C)SC(C)NO >> C=C(C)SNC(C)O  56.8 ± 0.7  -29.7 ± 0.6
C=C(C)SC(C)NO >> C=C(C)SC(C)=N.O  62.3 ± 0.6  -28.9 ± 0.6
C=C(C)SC(C)NO >> C#CC.CC(S)NO  85.8 ± 0.6  34.3 ± 0.6
C=C(C)SC(C)NO >> C=C(C)SCC.N=O  103.5 ± 0.6  29.6 ± 0.6
CC(=S)SC(N)(Br)CN >> CC(=S)SC(=[NH2+])CN.[Br-]  20.4 ± 0.6  8.2 ± 0.6
C=C[C@]1(C)[C@@H]2C[C@@H]21 >> C/C=C(/C)C1C=C1  51.3 ± 0.4  6.9 ± 0.3
CCC(F)(OC)C(C)(C)Cl >> C/C=C(\OC)C(C)(C)Cl.F  51.3 ± 0.7  18.2 ± 0.7
CCC(F)(OC)C(C)(C)Cl >> C/C=C(/F)C(C)(C)Cl.CO  76.8 ± 0.7  26.5 ± 0.7
CCC(F)(OC)C(C)(C)Cl >> C=O.CCC(F)C(C)(C)Cl  90.1 ± 2.1  14.3 ± 0.7
C[C@@H]1CC[C@H](SS)O1 >> CC1CC=CO1.SS  51.6 ± 0.6  24.7 ± 0.6
C[C@@H]1CC[C@H](SS)O1 >> C[C@@H]1CC[C@H](S)SO1  62.0 ± 0.6  12.0 ± 0.6
C[C@@H]1CC[C@H](SS)O1 >> C=CCCC(O)SS  67.2 ± 0.6  13.4 ± 0.6
C[C@@H]1CC[C@H](SS)O1 >> CCC(C)OC=S=S  70.4 ± 0.6  22.6 ± 0.6
C[C@@H]1CC[C@H](SS)O1 >> C/C=C\CC(O)SS  86.2 ± 0.6  11.9 ± 0.6
C[C@@H]1CC[C@H](SS)O1 >> CCCCC(=O)SS  88.4 ± 2.1  -6.4 ± 0.6
C=C1CCCBC1C >> C/C=C1/CBCCC1  6.2 ± 0.6  -1.2 ± 0.6
C=C1CCCBC1C >> BC(C)C(=C)CC=C  31.1 ± 0.6  25.2 ± 0.6
C=C1CCCBC1C >> BCCCC(=C)C=C  32.1 ± 0.6  25.5 ± 0.6
C=C1CCCBC1C >> C=C1CCCB(C)C1  42.0 ± 0.6  -13.1 ± 0.6
N#Cc1ccc(C(CO)OP(=O)(O)O)cc1 >> N#Cc1ccc(C2COP(O)(O)(O)O2)cc1  29.9 ± 1.1  8.7 ± 1.1
N#Cc1ccc(C(CO)OP(=O)(O)O)cc1 >> N#CC1=CC2OP(=O)(O)OC(CO)C2C=C1  75.0 ± 1.1  33.6 ± 1.1